Calculated reactions, lowest barriers found (gas phase, no zero-point energy; reactants and products apart; machine-learned potential)

reaction, reaction energy, barrier (kcal/mol)
C1=CCC=C1.N=CCc1ccc(C(F)(F)F)cc1>>N=CCc1ccc(C(F)(F)F)cc1C1C=CCC1  -20.8 ± 1.3  51.5 ± 1.3
C1=CCC=C1.N=CCCl>>ClC[C@H]1N[C@H]2C=C[C@@H]1C2  -18.4 ± 0.6  17.6 ± 0.6
C1=CCC=C1.N=CCCl>>ClC[C@H]1N[C@@H]2C=C[C@H]1C2  -18.3 ± 0.6  19.5 ± 0.6
C1=CCC=C1.N=CCCl>>NC(CCl)C1C=CC=C1  -21.1 ± 0.6  21.9 ± 0.7
C1=CCC=C1.N=CCCl>>Cl/C=C\NC1CC=CC1  -15.1 ± 0.6  39.8 ± 0.6
C1=CCC=C1.N=CCCl>>Cl/C=C/NC1CC=CC1  -13.1 ± 0.6  40.8 ± 0.6
C1=CCC=C1.N=CCCl>>N=C(CCl)C1C=CCC1  -23.7 ± 0.6  41.6 ± 0.6
C1=CCC=C1.N=CCCl>>ClC/C=N/C1C=CCC1  -16.7 ± 0.6  43.3 ± 2.1
C1=CCC=C1.N=CCCl>>N=C[C@H](Cl)[C@@H]1C=CCC1  -21.3 ± 0.6  53.6 ± 0.6
C1=CCC=C1.CC(=N)C(F)(F)F>>C[C@]1(C(F)(F)F)N[C@H]2C=C[C@@H]1C2  -16.0 ± 0.8  18.8 ± 0.8
C1=CCC=C1.CC(=N)C(F)(F)F>>C=C(NC1C=CCC1)C(F)(F)F  -12.3 ± 0.8  36.6 ± 0.9
C1=CCC=C1.CC(=N)C(F)(F)F>>CC(NC1C=CC=C1)C(F)(F)F  -11.1 ± 0.8  39.2 ± 0.9
C1=CCC=C1.CC(=N)C(F)(F)F>>N=C(CC1C=CCC1)C(F)(F)F  -17.3 ± 0.8  51.1 ± 2.2
C1=CCC=C1.CC(=N)Br>>C[C@]1(Br)N[C@@H]2C=C[C@H]1C2  -13.9 ± 0.6  25.2 ± 0.6
C1=CCC=C1.CC(=N)Br>>CC(N)(Br)C1C=CC=C1  -18.1 ± 0.6  30.0 ± 0.7
C1=CCC=C1.CC(=N)Br>>C=C(Br)NC1C=CCC1  -4.2 ± 0.6  41.9 ± 0.6
C1=CCC=C1.CC(=N)Br>>CC(=N)[C@H]1C=C[C@@H](Br)C1  -18.7 ± 0.6  45.5 ± 0.6
C1=CCC=C1.CC(=N)Br>>C=C(Br)NC1CC=CC1  -5.9 ± 0.6  46.7 ± 0.6
C1=CCC=C1.CC(=N)Br>>C/C(Br)=N\C1C=CCC1  -10.9 ± 0.6  49.1 ± 2.1
C1=CCC=C1.CC(=N)c1ccc(N)cc1>>CC(=N)[C@]12C=CC(N)=C[C@H]1[C@H]1C=C[C@@H]2C1  8.2 ± 1.1  31.4 ± 1.1
C1=CCC=C1.CC(=N)c1ccc(N)cc1>>CC(=N)c1ccc(N)cc1C1C=CCC1  -17.9 ± 1.1  52.0 ± 1.1
C=[N+]=[N-].N=CCC(F)F>>FC(F)CC1N=NCN1  -31.0 ± 0.6  18.0 ± 0.6
C=[N+]=[N-].N=CCC(F)F>>C#[N+][N-]C(N)CC(F)F  3.2 ± 0.6  31.9 ± 0.7
C=[N+]=[N-].N=CCC(F)F>>C=N[N-]/[NH+]=C/CC(F)F  10.4 ± 0.6  35.1 ± 0.6
C=[N+]=[N-].N=CCC(F)F>>C=[N+]([NH-])N/C=C/C(F)F  27.0 ± 0.6  49.3 ± 0.6
C=[N+]=[N-].CC=N>>CC1CN=NN1  -25.9 ± 0.4  16.8 ± 0.4
C=[N+]=[N-].CC=N>>CC1N=NCN1  -31.2 ± 0.4  18.0 ± 0.4
C=[N+]=[N-].CC=N>>C#[N+][N-]C(C)N  4.5 ± 0.4  30.1 ± 0.5
C=[N+]=[N-].CC=N>>C=NN1NC1C  12.2 ± 0.4  32.3 ± 0.4
C=[N+]=[N-].CC=N>>C=[NH+][CH-]C.N#N  -34.5 ± 0.4  36.9 ± 2.1
C=[N+]=[N-].CC=N>>C=NNCC=N  -13.2 ± 0.4  51.4 ± 0.4
C=[N+]=[N-].CC=N>>N=CCCN=N  -15.5 ± 0.4  54.4 ± 0.4
C=[N+]=[N-].CCC(C)=N>>CCC1(C)CN=NN1  -23.4 ± 0.6  18.9 ± 0.6
C=[N+]=[N-].CCC(C)=N>>CCC1(C)N=NCN1  -30.1 ± 0.6  19.5 ± 0.6
C=[N+]=[N-].CCC(C)=N>>C#[N+][N-]C(C)(N)CC  5.9 ± 0.6  29.5 ± 0.6
C=[N+]=[N-].CCC(C)=N>>C=N[N-]/[NH+]=C(/C)CC  9.4 ± 0.6  30.1 ± 0.6
C=[N+]=[N-].CCC(C)=N>>C=NN1NC1(C)CC  12.2 ± 0.6  31.9 ± 0.6
C=[N+]=[N-].CCC(C)=N>>C=NN/N=C(\C)CC  -1.6 ± 0.6  51.6 ± 2.1
C=[N+]=[N-].CCC(C)=N>>C=NNCC(=N)CC  -13.9 ± 0.6  55.9 ± 0.6